Lowest calculated barriers found (gas phase, electronic energies; products apart; ±3 kJ/mol)

O=C1CC(CS)=C(O)C(Cl)O1

| product | barrier (kJ/mol) | reaction energy (kJ/mol) | kind |
|---|---|---|---|
| C=C1CC(=O)OC(Cl)C1=O.S | 144 | 56 | loss of hydrogen sulfide |
| Cl.O=c1cc(CS)c(O)co1 | 167 | 34 | loss of hydrogen chloride |
| C=C(CS)/C(O)=C\Cl.O=C=O | 227 | 15 | retro-[4+2] cycloaddition |
| O=CC/C(CS)=C(/O)C(=O)Cl | 297 | 52 |  |